Calculated start, saddle point and product (gas phase, no zero-point energy; ±0.6 kcal/mol)

CC(C)C1=NOC1 → C=O.CC(C)C#N (retro-[2+2] cycloaddition)

Reactant (Å):
C -0.342 1.534 1.005
C -0.167 0.067 0.637
C 1.252 -0.423 0.929
C -0.506 -0.163 -0.790
N -0.924 0.682 -1.675
O -0.984 -0.319 -2.719
C -0.513 -1.298 -1.753
H -0.129 1.679 2.063
H 0.341 2.156 0.427
H -1.355 1.876 0.804
H -0.861 -0.533 1.235
H 1.976 0.162 0.363
H 1.477 -0.312 1.988
H 1.377 -1.472 0.664
H -1.247 -2.084 -1.584
H 0.453 -1.713 -2.037

Transition state (Å), 38.0 kcal/mol above it:
C -0.325 1.493 1.125
C -0.186 0.092 0.546
C 1.222 -0.462 0.760
C -0.546 0.068 -0.926
N -0.902 1.094 -1.570
O -1.003 -0.847 -2.974
C -0.519 -1.214 -1.712
H -0.111 1.472 2.192
H 0.375 2.176 0.646
H -1.329 1.885 0.978
H -0.899 -0.574 1.042
H 1.954 0.146 0.229
H 1.469 -0.440 1.820
H 1.315 -1.492 0.416
H -1.167 -1.958 -1.235
H 0.501 -1.601 -1.778

Product (Å), at -37.9 kcal/mol:
C -0.010 1.421 1.920
C 0.074 0.056 1.238
C 1.454 -0.580 1.408
C -0.247 0.186 -0.188
N -0.488 0.303 -1.313
O -1.335 -2.099 -4.428
C -1.394 -0.992 -3.952
H 0.195 1.309 2.982
H 0.726 2.101 1.496
H -0.997 1.863 1.800
H -0.679 -0.606 1.667
H 2.222 0.061 0.978
H 1.665 -0.709 2.468
H 1.505 -1.551 0.921
H -2.205 -0.694 -3.274
H -0.635 -0.226 -4.165

Bond lengths, start to saddle to product (Å; atoms in order): C4–C7 1.49, 1.50, 4.11; N5–O6 1.45, 2.40, 4.02


C=C(C)CCOCS → C=C(C)CCO.C=S

Reactant (Å):
C -2.195 0.469 -0.586
C -1.682 -0.538 0.124
C -2.560 -1.559 0.786
C -0.209 -0.750 0.330
C 0.686 0.270 -0.329
O 2.029 -0.084 -0.032
C 2.963 0.778 -0.604
S 3.036 2.442 0.131
H -3.265 0.573 -0.702
H -1.576 1.214 -1.064
H -3.611 -1.376 0.575
H -2.307 -2.564 0.443
H -2.416 -1.545 1.868
H 0.061 -1.745 -0.036
H 0.004 -0.761 1.403
H 0.479 1.276 0.047
H 0.544 0.274 -1.416
H 2.755 0.952 -1.664
H 3.934 0.305 -0.499
H 3.558 2.048 1.297

Transition state (Å), 40.6 kcal/mol above it:
C -2.175 0.329 -0.629
C -1.610 -0.481 0.266
C -2.419 -1.421 1.108
C -0.127 -0.531 0.524
C 0.701 0.256 -0.459
O 2.100 0.075 -0.112
C 3.037 0.991 -0.906
S 3.382 2.175 0.376
H -3.247 0.331 -0.768
H -1.605 1.014 -1.241
H -3.483 -1.307 0.916
H -2.139 -2.456 0.904
H -2.237 -1.246 2.170
H 0.203 -1.573 0.506
H 0.070 -0.166 1.536
H 0.492 1.327 -0.421
H 0.579 -0.112 -1.474
H 2.473 1.348 -1.765
H 3.860 0.351 -1.207
H 2.374 0.776 0.748

Product (Å), at 17.9 kcal/mol:
C -2.288 0.088 -0.682
C -1.763 -0.678 0.277
C -2.622 -1.512 1.181
C -0.286 -0.783 0.541
C 0.607 0.058 -0.351
O 1.984 -0.153 -0.065
C 3.780 1.988 -1.099
S 4.187 3.216 -0.139
H -3.359 0.128 -0.831
H -1.680 0.689 -1.342
H -3.677 -1.395 0.947
H -2.360 -2.566 1.092
H -2.466 -1.232 2.225
H 0.022 -1.829 0.450
H -0.103 -0.511 1.587
H 0.354 1.117 -0.259
H 0.477 -0.228 -1.393
H 2.939 2.049 -1.782
H 4.326 1.052 -1.101
H 2.158 0.180 0.818

Bond lengths, start to saddle to product (Å; atoms in order): O6–C7 1.39, 1.53, 2.98; S8–H20 1.34, 1.76, 3.78; O6–H20 2.94, 1.14, 0.96